Calculated reactions, lowest barriers found (electronic energies, gas phase; relative to separate molecules; machine-learned potential, ±0.6 kcal/mol)

{"reactant": "C=CCCN=C=S.C=P", "reactions_kcal_mol": [{"product": "CPC/C=C\\CN=C=S", "barrier": 15, "reaction_energy": -30, "type": "addition"}, {"product": "C=PCCCCN=C=S", "barrier": 27, "reaction_energy": -27, "type": "addition"}, {"product": "C=CC/C=N\\C(=S)CP", "barrier": 29, "reaction_energy": -13, "type": "addition"}, {"product": "C=CCCN(C=S)P=C", "barrier": 40, "reaction_energy": -21, "type": "addition"}, {"product": "C=CCC/N=C/SP=C", "barrier": 42, "reaction_energy": -16, "type": "addition"}]}